Calculated start, saddle point and product (gas phase, electronic energies; ±0.5 kcal/mol)

N[C@H](S)C[C@@H](O)F → [NH3+][C@H]([S-])C[C@@H](O)F ([1,3] hydrogen shift)

15
reactant, positions in Å
N -0.892 0.892 -1.652
C -0.373 0.716 -0.304
S 1.046 1.838 -0.085
C -0.040 -0.755 -0.104
C 0.358 -1.156 1.305
O 1.585 -0.714 1.723
F -0.637 -0.685 2.166
H -1.109 1.866 -1.818
H -1.748 0.363 -1.764
H -1.058 1.038 0.486
H 1.744 1.351 -1.120
H 0.746 -1.053 -0.799
H -0.936 -1.327 -0.360
H 0.360 -2.239 1.417
H 1.704 0.196 1.419

15
transition state, 29.6 kcal/mol above the reactant
N -0.488 1.014 -1.660
C -0.273 0.739 -0.194
S 1.242 1.738 -0.012
C -0.106 -0.755 0.001
C 0.271 -1.139 1.425
O 1.536 -0.799 1.799
F -0.668 -0.532 2.265
H -1.124 1.790 -1.804
H -0.790 0.212 -2.208
H -1.105 1.115 0.397
H 0.711 1.483 -1.580
H 0.671 -1.129 -0.668
H -1.049 -1.256 -0.238
H 0.160 -2.210 1.585
H 1.762 0.060 1.401

15
product, 17.5 kcal/mol relative to the reactant
N -0.571 1.037 -1.609
C -0.153 0.758 -0.152
S 1.254 1.803 0.119
C 0.077 -0.741 -0.044
C 0.316 -1.172 1.398
O 1.437 -0.671 1.974
F -0.827 -0.779 2.112
H -0.711 2.044 -1.675
H -1.390 0.525 -1.937
H -1.026 1.042 0.436
H 0.249 0.829 -2.180
H 0.949 -1.021 -0.638
H -0.797 -1.296 -0.400
H 0.348 -2.256 1.480
H 1.594 0.231 1.624

Changing bonds at start, saddle and product (Å; atoms numbered as listed): S3–H11 1.34, 1.67, 2.69; N1–H11 2.73, 1.29, 1.02